Calculated reactions, lowest barriers found (gas phase, no zero-point energy; products apart; closed-shell steps only)

reaction, reaction energy, barrier (kcal/mol)
O=C[C@@H]1[C@@H]2C[C@]12F>>C=C(F)/C=C\C=O,-35 ± 1,35 ± 1
O=C[C@@H]1[C@@H]2C[C@]12F>>C=C(F)/C=C/C=O,-39 ± 1,48 ± 2
O=C[C@@H]1[C@@H]2C[C@]12F>>O=CC(F)C1=CC1,5 ± 1,73 ± 2
O=C[C@@H]1[C@@H]2C[C@]12F>>O/C=C1/[C@@H]2C[C@]12F,17 ± 1,77 ± 1
O=C[C@@H]1[C@@H]2C[C@]12F>>F.O=CC1C2=C1C2,59 ± 1,90 ± 1
CCN(C)C(S)C(C)C>>CC(C)=CS.CCNC,16 ± 1,69 ± 1
CCN(C)C(S)C(C)C>>CCC.CCN(C)C=S,0 ± 1,75 ± 1
CCN(C)C(S)C(C)C>>CCN(C)[C@@H](C)[C@@H](C)S,1 ± 1,77 ± 1
N#CC/C=C/CBO>>[NH+]#CC/C=C/C=[BH-]/O,62 ± 1,63 ± 1
N#CC/C=C/CBO>>[NH+]#CC/C=C/C=[BH-]\O,63 ± 1,64 ± 1
N#CC/C=C/CBO>>N#CCC1CCB1O,-3 ± 1,66 ± 1
N#CC/C=C/CBO>>N#CCC1CCBO1,-8 ± 1,76 ± 1
N#CC/C=C/CBO>>OBCC1C=CC=N1,-4 ± 1,77 ± 2
CC(=O)CC(C)(C)CN>>CC1(C)CNC(C)(O)C1,-4 ± 1,35 ± 1
CC(=O)CC(C)(C)CN>>C=C(C)O.CC(C)=CN,29 ± 1,61 ± 1
CC(=O)CC(C)(C)CN>>C=C(O)CC(C)(C)CN,11 ± 1,67 ± 1
CC(=O)CC(C)(C)CN>>C/C(O)=C\C(C)(C)CN,14 ± 1,69 ± 1
CC(=O)CC(C)(C)CN>>C/C(O)=C/C(C)(C)CN,12 ± 1,72 ± 1
CC(=O)CC(C)(C)CN>>CC(=O)NCC(C)(C)C,-15 ± 1,80 ± 1
CC(=O)CC(C)(C)CN>>C.CC(C)(C=C=O)CN,26 ± 1,88 ± 1
CC(=O)CC(C)(C)CN>>C[C@]1(O)C[C@](C)(CN)C1,16 ± 1,90 ± 1